Isomers, calculated energies in kcal/mol (gas phase, no zero-point energy; best shapes found; ±0.7 kcal/mol)

| isomer | energy |
|---|---|
| CNCC1(Cl)C=CN=C1C | 0 |
| CN1C[C@]2(Cl)C=CN[C@]12C | 7 |
| CN1CC(Cl)=C[C@@H]2N[C@@]21C | 15 |

| isomer | energy |
|---|---|
| OCc1ccncn1 | 0 |
| C1=CC2(CO2)NC=N1 | 33 |
| OC[n+]1[c-]ccnc1 | 44 |
| [C-]#[N+]/C=C\C(=N)CO | 47 |
| OCC1=C=CN=CN1 | 55 |

| isomer | energy |
|---|---|
| CC(=O)Oc1nccc(C(F)F)n1 | 0 |
| C=C(O)Oc1nccc(C(F)F)n1 | 21 |
| CC(=O)OC1=NC=CC(=C(F)F)N1 | 26 |
| CC(=O)Oc1ncc[c-][n+]1C(F)F | 48 |
| CC(=O)OC1(C(F)F)C=CN=C=N1 | 62 |

| isomer | energy |
|---|---|
| COC(=O)c1ccncn1 | 0 |
| O=C1OCC2C=NCN=C12 | 20 |
| CO/C([O-])=C1\C=CN=C=[NH+]1 | 47 |
| CO/C([O-])=C1\CC=NC#[N+]1 | 76 |

| isomer | energy |
|---|---|
| O=C1CNCC1(F)S | 0 |
| OC1=CNCC1(F)S | 9 |
| O[C@]12CNC[C@@]1(F)S2 | 13 |
| O=CCNCC(F)=S | 15 |
| C=NCC(F)(S)C=O | 18 |
| O[C@]12CN1C[C@@]2(F)S | 36 |

| isomer | energy |
|---|---|
| Nc1ccnc(OC(F)(F)F)n1 | 0 |
| Nc1ccn(C(F)(F)F)c(=O)n1 | 1 |
| N=c1ccnc(OC(F)(F)F)[nH]1 | 14 |
| N=C1CC=NC(OC(F)(F)F)=N1 | 30 |
| NC1=C=CNC(OC(F)(F)F)=N1 | 52 |